Loss of chloromethane, calculated barrier (electronic energies, gas phase; closed-shell steps only; ±2 kJ/mol)

barrier in kJ/mol
COC(Cl)(OC)SC → CCl.COC(=O)SC: 220
COC(Cl)(OC)SC → CCl.COC(=S)OC: 281
O=C(O)CCl → CCl.O=C=O: 317
CCC(C)(CCl)NC → C=C(CC)NC.CCl: 347